Loss of hydrogen chloride, calculated (gas phase, electronic energies; products apart; closed-shell steps only; from a machine-learned potential, ±0.6 kcal/mol)

reaction energy, barrier in kcal/mol
- C=C(S)C(C)(Cl)CCC → C=C(S)/C(C)=C/CC.Cl: 18, 54
- CC/C(C)=C/C(Cl)(Br)OC → C/C=C(C)\C=C(/Br)OC.Cl: 17, 41
- CCC(Cl)(OC)C(=O)F → C/C=C(/OC)C(=O)F.Cl: 16, 50
- C/C=C/C(Cl)N(C)NC → CC=C=CN(C)NC.Cl: 34, 35
- CC(C)CC(C)(N)Cl → C/C(N)=C/C(C)C.Cl: 18, 24
- FC[C@H]1CC[C@H](Cl)C1 → Cl.FCC1C=CCC1: 18, 58